Calculated barriers (gas phase, electronic energies; relative to separate molecules; ±0.02 eV)

**CC1=C=NCN1.O=C(CO)CBr**
1. C=C1C=NCN1.O/C=C(/O)CBr; activation energy 0.31 eV
**C=NC1([SiH2]S)C=C1C**
1. C=[NH+]C1([SiH2][S-])C=C1C; activation energy 0.50 eV
2. CC1=CCN=C1[SiH2]S; activation energy 1.49 eV
3. CC1=CC([SiH2]S)=NC1; activation energy 1.51 eV
4. CC#C/C(=N\C)[SiH2]S; activation energy 1.63 eV
5. C=C=C/C(=N\C)[SiH2]S; activation energy 1.64 eV
6. C#N.CC1=C([SiH2]S)C1; activation energy 1.70 eV
7. C#N.CC1C=C1[SiH2]S; activation energy 1.81 eV